Lowest calculated barriers found (gas phase, electronic energies; products apart; ±2 kJ/mol)

reaction, barrier, reaction energy (kJ/mol)
CNC(O)(CO)OC >> CNC(=O)CO.CO  141  -8
CNC(O)(CO)OC >> CN.COC(=O)CO  161  1
CNC(O)(CO)OC >> C/N=C(/O)CO.CO  203  63
CNC(O)(CO)OC >> C/N=C(\O)CO.CO  220  53
CNC(O)(CO)OC >> C/N=C(/CO)OC.O  232  47
C=CC/C([BH2-]Br)=[NH+]\S >> C=CCC(BBr)NS  40  -3
C=CC/C([BH2-]Br)=[NH+]\S >> CC1CC([BH2-]Br)=[NH+]S1  169  -99
C=CC/C([BH2-]Br)=[NH+]\S >> Br[BH2-]C1=[NH+]SCCC1  234  -93
C=CC/C([BH2-]Br)=[NH+]\S >> BC(C=C)(CBr)NS  252  117